Reactions found by calculation (gas phase, electronic energies)

F[C@:1]12NC[C@H:2]1[C@H:3]2[Cl:4]>>F[C:1]1([Cl:4])NC[CH:2]=[CH:3]1
broken C1–C2, C3–Cl4; formed C1–Cl4
barrier 56 ± 2 kJ/mol, ΔE = -156 ± 2 kJ/mol

Cl[C@H:4]1[C@@:2]2([F:1])NC[C@H:3]21>>Cl[CH:4]([F:1])[C:2]1=[CH:3]CN1
broken F1–C2, C3–C4; formed F1–C4
barrier 282 ± 9 kJ/mol, ΔE = -18 ± 2 kJ/mol

F[C@:1]12N[CH2:2][C@H]1[C@H:3]2Cl>>F[C:1]1=[NH+][CH-:2]C1[CH2:3]Cl
broken C1–C3, C2–H4; formed C3–H4
barrier 339 ± 2 kJ/mol, ΔE = 111 ± 2 kJ/mol